Substituent effects on [R]COC with silane, calculated (electronic energies, gas phase; reactants and products apart; closed-shell steps only; lowest routes found)

R = cyanomethyl: COCCC#N.[SiH4] → N#CCCOC[SiH3].[H][H]

| R | barrier (kcal/mol) | reaction energy (kcal/mol) |
|---|---|---|
| H | 77.9 ± 0.3 | 8.5 ± 0.3 |
| methoxymethyl | 81.3 ± 0.5 | 8.3 ± 0.5 |
| cyanomethyl | 82.8 ± 0.5 | 8.6 ± 0.5 |
| bromo | 82.8 ± 0.3 | 15.1 ± 0.3 |
| trifluoromethyl | 85.5 ± 0.6 | 8.7 ± 0.6 |